Calculated reactions, lowest barriers found (gas phase, electronic energies; reactants and products apart; closed-shell steps only; from a machine-learned potential)

**CN1C=C1OP.NCOC(F)Cl**

| product | barrier (kJ/mol) | reaction energy (kJ/mol) | kind |
|---|---|---|---|
| C[NH+]1[CH-]C1(NCOC(F)Cl)OP | 117 ± 4 | -83 ± 4 | addition |

---

**CC[C@H](C)[C@](C)(S)CO**

| product | barrier (kJ/mol) | reaction energy (kJ/mol) | kind |
|---|---|---|---|
| CC(=S)CO.CCCC | 298 ± 3 | 67 ± 3 |  |

---

**CCC(OC=O)C(=O)O**

| product | barrier (kJ/mol) | reaction energy (kJ/mol) | kind |
|---|---|---|---|
| C/C=C/C(=O)O.O=CO | 230 ± 2 | 47 ± 2 | loss of formic acid |
| C/C=C\C(=O)O.O=CO | 237 ± 2 | 54 ± 2 | loss of formic acid |
| CCC(O)C(=O)OC=O | 241 ± 2 | 54 ± 2 |  |
| CCC(OC=O)=C(O)O | 242 ± 2 | 104 ± 2 |  |
| CCCOC=O.O=C=O | 277 ± 2 | -25 ± 2 | loss of carbon dioxide |
| CCC(O)C(=O)O.[C-]#[O+] | 290 ± 2 | 38 ± 2 | loss of carbon monoxide |
| CCC=C(O)O.O=C=O | 326 ± 9 | 27 ± 2 | loss of carbon dioxide |

---

**CSC(C)(C)C(C)(N)C(C)=O**

| product | barrier (kJ/mol) | reaction energy (kJ/mol) | kind |
|---|---|---|---|
| C=C(C(C)=O)C(C)(C)SC.N | 335 ± 3 | 61 ± 3 | loss of ammonia |

---

**C/C=C(\P)N(C)C(=O)CC**

| product | barrier (kJ/mol) | reaction energy (kJ/mol) | kind |
|---|---|---|---|
| CC/C(O)=N\C.CC=C=P | 202 ± 3 | 150 ± 3 |  |
| C/C=C(\[PH-])[NH+](C)C(=O)CC | 212 ± 3 | 175 ± 3 | [1,3] hydrogen shift |

---

**C[C@H](Cl)[C@@](C)(C#N)ON**

| product | barrier (kJ/mol) | reaction energy (kJ/mol) | kind |
|---|---|---|---|
| CC(=C=N)C(C)Cl.N=O | 235 ± 3 | 204 ± 3 |  |
| C[C@H](Cl)[C@]1(C)ONC1=N | 375 ± 3 | 45 ± 3 |  |

---

**C/C(=C/N)ON(C)C#N**

| product | barrier (kJ/mol) | reaction energy (kJ/mol) | kind |
|---|---|---|---|
| CN=C=NC(N)C(C)=O | 27 ± 3 | -193 ± 3 | [3,3] sigmatropic shift |

---

**C/C=C(\N)C(C)(CC)OC**

| product | barrier (kJ/mol) | reaction energy (kJ/mol) | kind |
|---|---|---|---|
| C=O.CC/C(C)=C(\N)CC | 209 ± 3 | 56 ± 3 | loss of formaldehyde |
| C=C.CC/C(N)=C(\C)OC | 281 ± 3 | 117 ± 3 | loss of ethylene |
| CCC(=N)C(C)(CC)OC | 292 ± 3 | -8 ± 3 | [1,3] hydrogen shift |
| CCC(C)([O-])C(=[NH2+])C(C)C | 313 ± 3 | 130 ± 3 | [1,4] shift of a group |